Calculated reactions, lowest barriers found (gas phase, no zero-point energy; products apart; closed-shell steps only)

Start: C[Si](C)(C)CCCCl
- C=CC[Si](C)(C)C.Cl: ΔE 18 ± 1 kcal/mol, activation energy 59 ± 1 kcal/mol  (loss of hydrogen chloride)
- C[Si]1(C)CCCC1.Cl: ΔE 6 ± 1 kcal/mol, activation energy 82 ± 1 kcal/mol  (loss of hydrogen chloride)
- C.C[Si]1(C)CCC1Cl: ΔE 24 ± 1 kcal/mol, activation energy 89 ± 1 kcal/mol  (loss of methane)
- C=[Si](C)C.CCCCl: ΔE 52 ± 1 kcal/mol, activation energy 92 ± 1 kcal/mol
- C.C[Si](C)=CCCCl: ΔE 50 ± 1 kcal/mol, activation energy 92 ± 1 kcal/mol  (loss of methane)
- C.C=[Si](C)CCCCl: ΔE 52 ± 1 kcal/mol, activation energy 93 ± 1 kcal/mol  (loss of methane)
- C=C.C[Si](C)(C)CCl: ΔE 27 ± 1 kcal/mol, activation energy 101 ± 2 kcal/mol  (loss of ethylene)
- C=CCl.C[Si](C)(C)C: ΔE 23 ± 1 kcal/mol, activation energy 116 ± 1 kcal/mol

---

Start: OB(O)CCCc1ccc(F)cc1
- C=CCc1ccc(F)cc1.OBO: ΔE 32 ± 1 kcal/mol, activation energy 67 ± 1 kcal/mol
- C=CB(O)O.Cc1ccc(F)cc1: ΔE 21 ± 1 kcal/mol, activation energy 84 ± 2 kcal/mol